Isomers by computed energy, kcal/mol (gas phase, no zero-point energy; best shapes found; ±0.6 kcal/mol)

C=CC(Cl)CN(C)C#N < C/C=C/C(Cl)N=C=NC < C[C@@H]1[C@H](Cl)[C@H]1N(C)C#N
0.0, 1.3, 4.3